Calculated reactions (electronic energies, gas phase; reactants and products apart; closed-shell steps only; ±0.8 kcal/mol)

reactant: CC(S)[NH:3]CS.CC/[CH:1]=[CH:2]/ON
product: CC[C@@H:1]([CH2:2]ON)[N:3](CS)[C@@H](C)S
bonds: broken N3–H4; formed C1–N3, C2–H4
reaction energy: -14.4 kcal/mol
barrier: 61.0 kcal/mol

reactant: CC/[CH:1]=[CH:2]/ON.C[CH:3](S)NCS
product: CC[CH2:1][C@H:2](ON)[C@:3](C)(S)NCS
bonds: broken C3–H4; formed C1–H4, C2–C3
reaction energy: -22.6 kcal/mol
barrier: 87.2 kcal/mol

reactant: CC(S)N[CH2:3]S.CC/[CH:1]=[CH:2]/ON
product: CC[CH2:1][C@H:2](ON)[C@@H:3](S)N[C@@H](C)S
bonds: broken C3–H4; formed C1–H4, C2–C3
reaction energy: -24.2 kcal/mol
barrier: 87.6 kcal/mol

reactant: CC[O:1][N:2](C)/[C:3](=C/O)[SiH3:4]
product: CC[O:1][SiH3:4].C[N:2]=[C:3]=CO
bonds: broken O1–N2, C3–Si4; formed O1–Si4
reaction energy: -25.5 kcal/mol
barrier: 38.8 kcal/mol

reactant: CC[O:1][N:2](C)/C([SiH3])=[CH:3]/O
product: CC[O:1][CH:3](O)/C([SiH3])=[N:2]\C
bonds: broken O1–N2; formed O1–C3
reaction energy: -35.6 kcal/mol
barrier: 39.4 kcal/mol